Computed reactions and their energies (gas phase, no zero-point energy; products apart; closed-shell steps only; ±0.5 kcal/mol)

product, reaction energy (kcal/mol)

# O=C1CN(O)CP1
C=C(O)PCN=O	23
O.O=C1C=NCP1	-26
C=NCPC(=O)O	-36
C=[N+]([O-])CPC=O	21
OC1=PCN(O)C1	5
O=C1CN(CO)P1	-21
OC12CN(CP1)O2	21
CPC(=O)CN=O	17
CC(=O)PCN=O	13
# CC#CC(C)C(C)(C)OC
CC#CC(C)=C(C)C.CO	13
C=O.CC#CC(C)C(C)C	12
C/C=C1/CC1C(C)(C)OC	7
# C/C(=C/Cl)COC(N)N
C/C(=C/Cl)CO.N=CN	9
C[C@]1(OC(N)N)C[C@H]1Cl	7
C/C=C(/Cl)COC(N)N	1